Computed reactant, transition state and product (gas phase, no zero-point energy; machine-learned potential, ±0.6 kcal/mol)

CSC(=O)CC(N)=O.[Cl-] → CCl.NC(=O)CC(=O)[S-] (substitution at carbon)

16
reactant, positions in Å
C 1.40 -0.34 0.48
C -0.05 0.07 0.27
O -0.44 1.21 0.50
S -1.05 -1.25 -0.24
C -2.64 -0.42 -0.25
C 2.47 0.65 0.03
N 2.18 1.95 0.28
O 3.53 0.28 -0.44
H 1.53 -0.48 1.55
H 1.62 -1.29 -0.01
H -2.84 -0.00 0.74
H -3.34 -1.22 -0.51
H -2.63 0.38 -0.99
H 1.21 2.18 0.46
H 2.81 2.63 -0.11
Cl -3.39 -3.57 -0.97

16
transition state, 60 kcal/mol above the reactant
C 1.61 -0.44 0.49
C 0.12 -0.20 0.22
O -0.38 0.90 0.52
S -0.75 -1.53 -0.43
C -3.03 -0.45 -0.31
C 2.56 0.68 0.10
N 2.11 1.93 0.37
O 3.67 0.46 -0.36
H 1.70 -0.58 1.57
H 1.95 -1.35 0.00
H -2.46 -0.04 0.50
H -4.07 -0.63 -0.10
H -2.83 -0.00 -1.28
H 1.11 2.02 0.52
H 2.65 2.69 -0.02
Cl -3.59 -2.70 -1.01

16
product, +7 kcal/mol relative to the reactant
C 1.89 -0.52 0.45
C 0.40 -0.69 0.04
O -0.36 0.29 0.18
S -0.04 -2.24 -0.50
C -3.22 -0.43 -0.36
C 2.55 0.82 0.20
N 1.76 1.90 0.41
O 3.73 0.91 -0.11
H 1.92 -0.70 1.52
H 2.49 -1.29 -0.03
H -2.84 -1.33 0.09
H -2.94 0.44 0.22
H -2.84 -0.35 -1.37
H 0.76 1.70 0.39
H 2.12 2.78 0.09
Cl -5.02 -0.51 -0.44

Changing bonds at start, saddle and product (Å; atoms numbered as listed): S4–C5 1.79, 2.53, 3.66; C5–Cl16 3.32, 2.43, 1.80